Lowest calculated barriers found (gas phase, no zero-point energy; reactants and products apart; machine-learned potential)

C=CC(C)C(=C=NC)C#N

| product | barrier (kcal/mol) | reaction energy (kcal/mol) |
|---|---|---|
| C/C=C/CN=C=C=C=NC | 52 ± 1 | +31 ± 1 |
| C=C=CC.CN=C=C=C=N | 85 ± 1 | +61 ± 1 |

---

CCC1(O)NCC(C)=C1F

| product | barrier (kcal/mol) | reaction energy (kcal/mol) |
|---|---|---|
| CCC(=O)/C(F)=C(/C)CN | 40 ± 1 | +4 ± 1 |
| CCC1=NCC(C)=C1F.O | 46 ± 1 | +4 ± 1 |
| CC[C@@]12NC[C@@H](C)[C@]1(F)O2 | 76 ± 1 | +6 ± 1 |
| CCC1(O)[NH2+]C=C(C)[C-]1F | 78 ± 1 | +52 ± 1 |
| CC.CC1=C(F)C(=O)NC1 | 78 ± 1 | -3 ± 1 |
| CC[C@@]1(O)N2C[C@@H](C)[C@]21F | 95 ± 1 | +34 ± 1 |

---

C=C=C(COCC)N(C)C

| product | barrier (kcal/mol) | reaction energy (kcal/mol) |
|---|---|---|
| C=CC(=C)N(C)C.CC=O | 47 ± 1 | -11 ± 1 |
| C=[C-]/C(=C/OCC)[NH+](C)C | 71 ± 1 | +49 ± 1 |

---

N=C/C(Cl)=C/O.[C-]#[N+]CC=C=O

| product | barrier (kcal/mol) | reaction energy (kcal/mol) |
|---|---|---|
| [C-]#[N+]C/C=C(\O)C(Cl)(C=N)C=O | 23 ± 1 | -19 ± 1 |
| [C-]#[N+]CCC(=O)C(Cl)(C=N)C=O | 27 ± 1 | -27 ± 1 |
| [C-]#[N+]C[C@@H](C=O)[C@@](Cl)(C=N)C=O | 57 ± 1 | -23 ± 1 |

---

C/C(Cl)=N\N1PC1C

| product | barrier (kcal/mol) | reaction energy (kcal/mol) |
|---|---|---|
| C/C(P)=N/N=C(\C)Cl | 41 ± 2 | -10 ± 1 |
| C=C(Cl)/N=N/C(C)P | 42 ± 1 | +7 ± 1 |
| C[C@@H]1[P-]/[N+]1=N\[C@@H](C)Cl | 43 ± 1 | +9 ± 1 |
| CC(=P)/N=N\C(C)Cl | 53 ± 2 | +1 ± 1 |
| C=CP/N=N\C(C)Cl | 57 ± 1 | +10 ± 1 |
| C=C(Cl)/N=N/PCC | 63 ± 1 | +1 ± 1 |

---

C/C=C\C(=O)C#CCl

| product | barrier (kcal/mol) | reaction energy (kcal/mol) |
|---|---|---|
| C=C/C=C(\O)C#CCl | 32 ± 1 | +5 ± 1 |
| C=CC1C(=O)/C1=C\Cl | 52 ± 1 | +13 ± 1 |
| C/C=C1\OC1=C=CCl | 84 ± 1 | +34 ± 1 |

---

C=C1N/C1=C\C#COC

| product | barrier (kcal/mol) | reaction energy (kcal/mol) |
|---|---|---|
| C=C1N=C1C=C=COC | 36 ± 1 | -11 ± 1 |
| C=C1[C@@H]2[C@H](C#COC)N12 | 64 ± 1 | +10 ± 1 |
| C=C1NC1C=C=C1CO1 | 77 ± 1 | 0 ± 1 |

---

CC1(C)OC1(F)F

| product | barrier (kcal/mol) | reaction energy (kcal/mol) |
|---|---|---|
| CC(C)(F)C(=O)F | 40 ± 1 | -24 ± 1 |
| C=C(C)C(O)(F)F | 48 ± 1 | -15 ± 1 |